Calculated relative energies of isomers, kJ/mol (gas phase, electronic energies; best shapes found; ±3 kJ/mol)

BNCC(N)C#CC(=C)C  0
BN(C=C=C(C)C)CC=N  0
BN1CC(N)C1=C=C(C)C  28
BN(C#CC(C)C)CC=N  35

C=NC(C)SCO  0
CC1SCON1C  100
C=CN(C)OCS  178